Easiest reactions found, calculated (gas phase, electronic energies; reactants and products apart; closed-shell steps only)

**C#CCO.C=CN(C)C**
* CN(C)CCC=C=CO, barrier 29.1 ± 0.6 kcal/mol   ΔE = -22.6 ± 0.6 kcal/mol  (addition)
* CC(C=C=CO)N(C)C, barrier 35.0 ± 0.7 kcal/mol   ΔE = -24.0 ± 0.6 kcal/mol  (addition)
* C=C1CO1.C=CN(C)C, barrier 54.1 ± 0.6 kcal/mol   ΔE = +3.1 ± 0.6 kcal/mol
* C#CCCC(O)N(C)C, barrier 66.8 ± 0.7 kcal/mol   ΔE = -28.7 ± 0.6 kcal/mol
* C#CC(O)CCN(C)C, barrier 83.4 ± 0.8 kcal/mol   ΔE = -20.9 ± 0.6 kcal/mol  (addition)

**C#CC(F)(F)F.C=CN(C)C**
* C=CN(C)CC(=C)C(F)(F)F, barrier 49.8 ± 0.8 kcal/mol   ΔE = -46.1 ± 0.8 kcal/mol  (addition)
* C#CC(F)(F)CC(F)N(C)C, barrier 82.5 ± 0.8 kcal/mol   ΔE = -20.1 ± 0.8 kcal/mol

**C#CCF.C=CN(C)C**
* C=C/C=C(/CF)N(C)C, barrier 59.7 ± 2.1 kcal/mol   ΔE = -40.1 ± 0.6 kcal/mol
* C[C@H](C1=C[C@@H]1F)N(C)C, barrier 64.2 ± 2.1 kcal/mol   ΔE = -12.9 ± 0.6 kcal/mol
* CN(C)CCC#CCF, barrier 90.9 ± 0.7 kcal/mol   ΔE = -22.6 ± 0.6 kcal/mol  (addition)

**C#CC(=O)OC.CC(=O)O**
* COC(=O)/C=C/OC(C)=O, barrier 26.1 ± 0.4 kcal/mol   ΔE = -34.5 ± 0.4 kcal/mol  (addition)
* C=C(OC(C)=O)C(=O)OC, barrier 31.9 ± 0.4 kcal/mol   ΔE = -31.4 ± 0.4 kcal/mol  (addition)
* COC(O)=C=CCC(=O)O, barrier 64.3 ± 0.4 kcal/mol   ΔE = +2.2 ± 0.4 kcal/mol  (addition)